C=COC(F)(F)F with 7 partners: lowest computed barriers found (gas phase, electronic energies; relative to separate molecules; closed-shell steps only; ±0.7 kcal/mol)

- ozone → FC(F)(F)OC1COOO1 (barrier 4.6 kcal/mol, reaction energy -59.1 kcal/mol)
- isoprene → CC1=CCCC(OC(F)(F)F)C1 (barrier 24.5 kcal/mol, reaction energy -47.0 kcal/mol)
- vinyl alcohol → CC(CC=O)OC(F)(F)F (barrier 28.6 kcal/mol, reaction energy -36.1 kcal/mol)
- pyrrole → FC(F)(F)O[C@H]1C[C@H]2C=C[C@@H]1N2 (barrier 29.2 kcal/mol, reaction energy -7.2 kcal/mol)
- methanol → COC(C)OC(F)(F)F (barrier 49.8 kcal/mol, reaction energy -26.3 kcal/mol)
- phosphine → FC(F)(F)OCCP (barrier 50.9 kcal/mol, reaction energy -25.9 kcal/mol)
- hydrogen cyanide → [C-]#[N+]C(C)OC(F)(F)F (barrier 59.7 kcal/mol, reaction energy -7.9 kcal/mol)